Calculated barriers for different R in [R]CN with methylenetrimethylphosphorane (electronic energies, gas phase; reactants and products apart; closed-shell steps only; lowest routes found; ±0.6 kcal/mol)

R = dimethylamino: C=P(C)(C)C.CN(C)CN → CNCN(C)C.CP(C)C

| R | barrier (kcal/mol) | reaction energy (kcal/mol) |
|---|---|---|
| chloromethyl | 55 | -20 |
| dimethylamino | 57 | -19 |
| H | 57 | -20 |
| vinyl | 57 | -20 |
| hydroxymethyl | 58 | -20 |